Calculated barriers (electronic energies, gas phase; relative to separate molecules; closed-shell steps only; from a machine-learned potential)

C=CNC1=NC1.OC/C=C\Br
- C=CN[C@]1([C@H](Br)/C=C\O)CN1: barrier 36.3 ± 0.8 kcal/mol  (addition)
- C=CN[C@H]1CN1[C@@H](Br)/C=C\O: barrier 38.2 ± 0.8 kcal/mol  (addition)


CCC=C=NC(C)=C=CCC
- CC/C=C1\[C-](C)[N+]#CC1CC: barrier 38.2 ± 0.8 kcal/mol  (ring closure (ring of 5))
- CCC#C/N=C(C)\C=C/CC: barrier 46.3 ± 0.8 kcal/mol  ([1,5] hydrogen shift)
- C#CC(C)N=C=CCC.C=C: barrier 62.0 ± 0.8 kcal/mol  (loss of ethylene)


CN1C(=N)CSCC1O
- C/N=C(\N)CSCC=O: barrier 43.0 ± 0.6 kcal/mol
- CNC(=N)CSCC=O: barrier 48.7 ± 0.6 kcal/mol
- CN1C=CSCC1=N.O: barrier 59.4 ± 0.7 kcal/mol  (loss of water)
- CN1C(N)=CSCC1O: barrier 61.9 ± 0.6 kcal/mol  ([1,3] hydrogen shift)
- CNC(O)CSCC#N: barrier 63.7 ± 0.6 kcal/mol
- C/N=C(\N)CS/C=C/O: barrier 68.2 ± 0.7 kcal/mol
- C[NH+]1C([NH-])=CSCC1O: barrier 77.8 ± 0.6 kcal/mol  (hydrogen shift)
- CSCC(O)N(C)C#N: barrier 109.8 ± 0.6 kcal/mol


C1=CC2C=CC12.O=C=NCBr
- O=C(/N=C\Br)[C@H]1C[C@@H]2C=C[C@@H]21: barrier 28.0 ± 0.8 kcal/mol  (addition)
- O=C(NCBr)[C@H]1C=C2C=C[C@@H]21: barrier 56.7 ± 0.8 kcal/mol  (addition)


C[C@H]1[C@@H](N)NCC(=O)N1C
- CC(C=N)N(C)C(=O)CN: barrier 56.7 ± 0.7 kcal/mol
- CN[C@@H](C)[C@@H]1NCC(=O)N1: barrier 64.2 ± 0.7 kcal/mol
- C=CC(N)NC/C(O)=N/C: barrier 69.7 ± 0.7 kcal/mol
- C[C@H]1[C@@H](N)N2C[C@@]2(O)N1C: barrier 81.8 ± 0.7 kcal/mol
- C=CC(N)NCC(=O)NC: barrier 89.2 ± 0.7 kcal/mol


C=C=C/C=C/N.C[C@H](Cl)[C@H](S)Br
- C=C/C=C\[C@H](N)[C@@](C)(Cl)[C@H](S)Br: barrier 38.0 ± 2.2 kcal/mol  (addition)
- C=C(/C=C\CN)C[C@H](Cl)[C@H](S)Br: barrier 60.9 ± 0.8 kcal/mol  (addition)


CCPC(C)CC
- C.CC/C=P/CC: barrier 88.0 ± 2.1 kcal/mol  (loss of methane)
- C.C=PC(C)CC: barrier 89.2 ± 2.1 kcal/mol  (loss of methane)
- C/C=P/CC.CC: barrier 90.4 ± 0.5 kcal/mol  (loss of ethane)


C=COC#CO
- OC1=[C-][O+]=CC1: barrier 36.3 ± 0.2 kcal/mol  (ring closure (ring of 5))
- C#C.O=C=CO: barrier 45.5 ± 0.2 kcal/mol  (loss of acetylene)
- CC1OC1=C=O: barrier 54.8 ± 0.3 kcal/mol
- C=C=[O+]/[C-]=C/O: barrier 60.0 ± 0.2 kcal/mol  ([1,4] hydrogen shift)


CC[C@H](Br)[C@H](ON)[C@@H](C)O
- CCC(Br)/C=C(/C)O.NO: barrier 64.7 ± 0.7 kcal/mol
- C=C[C@@H](ON)[C@@H](Br)CC.O: barrier 69.9 ± 0.7 kcal/mol  (loss of water)
- C/C=C(\ON)C(Br)CC.O: barrier 73.9 ± 0.7 kcal/mol  (loss of water)
- CC[C@H](Br)C(=O)[C@@H](C)O.N: barrier 76.7 ± 0.7 kcal/mol  (loss of ammonia)
- CC=O.CCC(Br)CON: barrier 94.5 ± 0.7 kcal/mol  (loss of acetaldehyde)


N=NB1NCCC1O
- [NH2+]=NB1NCCC1[O-]: barrier 29.4 ± 0.6 kcal/mol  ([1,5] hydrogen shift)
- N#N.OC1BNCC1: barrier 40.1 ± 0.6 kcal/mol  (loss of nitrogen)
- N#[N+][B-]1=CCCN1.O: barrier 57.6 ± 0.6 kcal/mol  (loss of water)
- N=NB1C=CCN1.O: barrier 68.3 ± 0.6 kcal/mol  (loss of water)
- C=CC(O)B(N)N=N: barrier 100.4 ± 0.6 kcal/mol


O=CC1=C(S)NCSC1
- O=CC1CSCNC1=S: barrier 41.2 ± 0.6 kcal/mol  ([1,3] hydrogen shift)
- C=N/C(S)=C(/C=O)CS: barrier 58.1 ± 0.6 kcal/mol
- C=C(C=O)C(=S)NCS: barrier 60.8 ± 0.6 kcal/mol


C=N[C@H]1[C@H](O)C[C@@]1(O)NC
- C/N=C\C(O)C/C(O)=N/C: barrier 39.4 ± 0.7 kcal/mol
- C/N=C/C(O)(CC=O)NC: barrier 50.2 ± 0.7 kcal/mol
- C=N[C@H](C(=O)NC)[C@@H](C)O: barrier 52.4 ± 0.7 kcal/mol
- C=N[C@@H]1/C(=N\C)C[C@H]1O.O: barrier 58.0 ± 0.7 kcal/mol  (loss of water)
- C=N[C@@H](C=O)[C@](C)(O)NC: barrier 79.6 ± 0.7 kcal/mol